Isomers, calculated energies in eV (gas phase, no zero-point energy; best shapes found; from a machine-learned potential, ±0.019 eV)

CC1=NCC=C1F < CC1=C(F)CC=N1 < CC1=NC=CC1F
0.00, 0.20, 0.31

C=C1C=C(Cl)S1 < C=C1S/C1=C\Cl < CC1=C(Cl)C1=S < CC(=S)C#CCl < C=C(S)C#CCl < ClC=C=C1CS1 < CC1=C=C(Cl)S1
0.00, 0.51, 0.56, 0.63, 0.82, 0.85, 2.97